Calculated reactions (gas phase, no zero-point energy; relative to separate molecules; closed-shell steps only; ±0.6 kcal/mol)

Reactions of CC[C@]1(F)[C@@H](C)N1C#N
  C=CC(F)(CC)N=C=N   barrier 34.3 kcal/mol
  C/C=C(/F)C(C)N=C=N   barrier 39.4 kcal/mol
  C/C=C(\F)C(C)N=C=N   barrier 46.4 kcal/mol
  CC[C@@]1(F)N=C=N[C@@H]1C   barrier 53.7 kcal/mol
  CC/C(=N/C#N)C(C)F   barrier 55.3 kcal/mol
Reactions of CO[C@]1(N)OCO[C@H]1C
  CC1OCOC1=N.CO   barrier 52.1 kcal/mol
  CC1=C(N)OCO1.CO   barrier 59.7 kcal/mol
Reactions of C#CN(C)C(F)(Cl)CC
  C#CN(C)/C(F)=C/C.Cl   barrier 34.7 kcal/mol
  C#CN(C)/C(Cl)=C\C.F   barrier 57.5 kcal/mol
  CN1[C]CCCC1(F)Cl   barrier 61.2 kcal/mol
  C/C=C(/F)Cl.C=C=NC   barrier 61.3 kcal/mol
  C=C1CCC(F)(Cl)N1C   barrier 78.2 kcal/mol
Reactions of CB[C@H](C)[C@H](C)CN
  CB(C)CC(C)CN   barrier 47.7 kcal/mol
  CBCC(CC)CN   barrier 71.8 kcal/mol
  C=C(C)C(C)BC.N   barrier 74.8 kcal/mol
Reactions of C=CN(C)C.O=P(O)(O)OCBr
  CN(C)C(Br)CCOP(=O)(O)O   barrier 16.3 kcal/mol
  CN(C)CCC(Br)OP(=O)(O)O   barrier 84.2 kcal/mol
Reactions of COc1ccc(COP(=O)(O)O)cc1
  C=C1C=CC(OC)=CC1OP(=O)(O)O   barrier 43.1 kcal/mol
Reactions of FC1=C/C(=N\S)CCC1
  FC1=C/C(=[NH+]\[S-])CCC1   barrier 47.0 kcal/mol
Reactions of CC[C@H]1[C@@H](O)[C@H](N)N[C@H]1C
  CC[C@H]1[C@@H](O)C=N[C@H]1C.N   barrier 58.8 kcal/mol
  CC[C@@H]([C@@H](O)C=N)[C@H](C)N   barrier 72.9 kcal/mol